Calculated reactions (gas phase, electronic energies; closed-shell steps only; from a machine-learned potential)

Start: C/N=C/C(F)C(C)C
1. C/N=C/C=C(C)C.F; barrier 257 ± 2 kJ/mol
2. CN/C=C(/F)C(C)C; barrier 291 ± 2 kJ/mol
3. CN=C=CC(C)C.F; barrier 312 ± 2 kJ/mol
4. CC(C)=CF.[CH]NC; barrier 332 ± 2 kJ/mol
5. C=N/C=C/C(C)C.F; barrier 349 ± 3 kJ/mol
6. C=N/C=C\C(C)C.F; barrier 359 ± 3 kJ/mol
Start: C=CC/C(=N\C)C(=O)S
1. C=CC/C(=N\C)C(O)=S; barrier 148 ± 3 kJ/mol
2. C=N[C@@]1(C(=O)S)C[C@H]1C; barrier 158 ± 3 kJ/mol
3. C/N=C1\CC(C)OC1=S; barrier 207 ± 3 kJ/mol
4. C=C/C=C(/[N-]C)C(O)=[SH+]; barrier 234 ± 3 kJ/mol
5. C/N=C1\CCCOC1=S; barrier 247 ± 3 kJ/mol
Start: CC(C)=C(C)C(=O)C[SiH2]F
1. C=C(C)/C(C)=C(\O)C[SiH2]F; barrier 128 ± 3 kJ/mol
2. CC(C)[C@@]1(C)C(=O)[C@H]1[SiH2]F; barrier 277 ± 9 kJ/mol
3. C[C@@H]1C[C@@]1(C)C(=O)C[SiH2]F; barrier 282 ± 9 kJ/mol
4. C=C(C)C(C)=C=O.C[SiH2]F; barrier 326 ± 3 kJ/mol
Start: C=C(S)[C@@H]1CC[C@@H]1SC
1. CS[C@H]1CC[C@H]1C(C)=S; barrier 236 ± 3 kJ/mol
2. C=C(S)C1C=CC1.CS; barrier 310 ± 3 kJ/mol
3. CC[C@]1(S)S[C@H]2CC[C@H]21; barrier 329 ± 3 kJ/mol
4. C=C=C1CCC1SC.S; barrier 355 ± 3 kJ/mol
5. S[C@@H]1CCS[C@H]2CC[C@@H]12; barrier 434 ± 3 kJ/mol